Calculated barriers (electronic energies, gas phase; relative to separate molecules; closed-shell steps only)

# C=NCC1[BH2-][NH2+]1.C[C@H]1N[C@@H](N)P1

| product | barrier (kcal/mol) |
|---|---|
| C[C@H]1N[C@@H](NCNC[C@@H]2[BH2-][NH2+]2)P1 | 50.2 ± 0.9 |

---

# CCC(C=O)CS

| product | barrier (kcal/mol) |
|---|---|
| C=S.CC/C=C/O | 42.9 ± 0.5 |
| CC[C@H]1CS[C@@H]1O | 46.0 ± 0.5 |
| CC/C(=C/O)CS | 49.6 ± 0.5 |
| C=C.O/C=C/CS | 61.8 ± 0.5 |
| C=O.CC/C=C\S | 75.7 ± 0.5 |
| O[C@H]1CC[C@@H]1CS | 89.6 ± 0.5 |

---

# O=C1[C@H](S)[C@@]1(O)F

| product | barrier (kcal/mol) |
|---|---|
| O=C(F)/C(O)=C/S | 4.7 ± 0.5 |
| [O-]/C(C=[SH+])=C(/O)F | 12.3 ± 0.5 |
| O=C(F)/C(O)=C\S | 45.4 ± 0.5 |

---

# C/C(=C(/O)[SiH3])P1CC1

| product | barrier (kcal/mol) |
|---|---|
| CC/P=C(\C)C(=O)[SiH3] | 42.1 ± 0.6 |
| CC(C(=O)[SiH3])P1CC1 | 61.7 ± 0.6 |
| C1CP1.C=C=C(O)[SiH3] | 80.2 ± 0.6 |

---

# O=C1SNC1F.SC1CNC1

| product | barrier (kcal/mol) |
|---|---|
| O[C@]1(N2CC(S)C2)SN[C@@H]1F | 29.9 ± 0.8 |
| [O-]C1=[SH](SC2CNC2)=[NH+]C1F | 42.5 ± 0.9 |

---

# CSC1=NC2CN(C1)O2

| product | barrier (kcal/mol) |
|---|---|
| C=NC/C(=N\C=O)SC | 34.0 ± 2.1 |
| CSC1=NC([O-])C[NH+]=C1 | 62.2 ± 0.7 |

---

# C[C@H](N)[C@H]1COC=C(Br)C1

| product | barrier (kcal/mol) |
|---|---|
| C=C(Br)C=O.C=CC(C)N | 55.5 ± 0.7 |
| C=C(C[C@H](Br)C=O)[C@H](C)N | 71.8 ± 0.8 |
| C=C(C/C(Br)=C\O)C(C)N | 79.7 ± 0.7 |
| Br.C[C@H](N)[C@@H]1C=C=COC1 | 87.5 ± 2.1 |

---

# CS/C(C)=C(/SC)C(C)=S

| product | barrier (kcal/mol) |
|---|---|
| CSC1=C(C)SC1(C)SC | 27.2 ± 0.7 |
| C=C1S[C@]1(SC)[C@H](C)SC | 58.2 ± 0.8 |
| CSC(C)(C(C)=S)C(C)=S | 71.6 ± 0.7 |

---

# CC1C(O)=C1F

| product | barrier (kcal/mol) |
|---|---|
| C/C=C(\F)[C]O | 19.6 ± 0.4 |
| C/C=C(/F)[C]O | 21.6 ± 0.4 |
| CCC(F)=C=O | 60.9 ± 0.5 |
| C/C=C(/F)C=O | 65.7 ± 0.4 |
| CC1=C(F)C1=O.[H][H] | 66.8 ± 0.4 |
| C.O=C1C=C1F | 75.3 ± 0.4 |

---

# N/C=C/C#CS.O=C(F)/C=C/F

| product | barrier (kcal/mol) |
|---|---|
| N/C=C/C(=C=S)C(F)CC(=O)F | 19.3 ± 0.8 |
| N/C=C/C#CSC(O)(F)/C=C/F | 39.5 ± 0.8 |
| NC=C=C=C(S)C(CF)C(=O)F | 41.4 ± 0.9 |
| N/C=C/C#CSC(F)/C=C(/O)F | 48.4 ± 0.8 |

---

# C=C(C)C(CS)SSCBr

| product | barrier (kcal/mol) |
|---|---|
| C=S.CC(C)=CSSCBr | 41.9 ± 0.7 |
| C/C(=C/CS)CSSCBr | 43.1 ± 0.7 |
| CC1(C)SCC1SSCBr | 50.7 ± 2.1 |
| C=C(C)CSSCBr.C=S | 85.5 ± 0.7 |

---

# C=NC(C)(CCC)OC

| product | barrier (kcal/mol) |
|---|---|
| C=O.CCC/C(C)=N/C | 46.1 ± 0.7 |
| C=N/C(C)=C\CC.CO | 62.2 ± 0.7 |
| C=NC(=C)CCC.CO | 62.9 ± 0.7 |